Easiest reactions found, calculated (gas phase, no zero-point energy; relative to separate molecules; products apart, ions in contact; closed-shell steps only; from a machine-learned potential)

Reactions of C=C1COCN1.C=CSCS
  SCSCCCC1=NCOC1   Ea = 91 ± 3 kJ/mol; energy change -147 ± 3 kJ/mol
  C=C1COC(CCSCS)N1   Ea = 356 ± 3 kJ/mol; energy change -119 ± 3 kJ/mol

Reactions of O=C(C[O-])Cc1ccco1
  [O-]/C(=C\c1ccco1)CO   Ea = 39 ± 2 kJ/mol; energy change -95 ± 2 kJ/mol
  O=C(CO)Cc1[c-]cco1   Ea = 49 ± 2 kJ/mol; energy change +45 ± 2 kJ/mol
  [CH2-]OC(=O)Cc1ccco1   Ea = 134 ± 2 kJ/mol; energy change +99 ± 2 kJ/mol
  [O-]/C(=C/O)Cc1ccco1   Ea = 181 ± 2 kJ/mol; energy change +10 ± 2 kJ/mol
  O=C1COC1.[c-]1ccco1   Ea = 282 ± 2 kJ/mol; energy change +252 ± 2 kJ/mol

Reactions of NC1C2=C1[SiH2]2.NCC(F)=C=O
  NC[C@@]1(F)[SiH2]C2=C(C1=O)[C@@H]2N   Ea = 7 ± 3 kJ/mol; energy change -299 ± 3 kJ/mol
  N/C=C(\F)C(=O)[C@@]12[SiH2][C@H]1[C@H]2N   Ea = 41 ± 3 kJ/mol; energy change -354 ± 3 kJ/mol

Reactions of O=C(C[O-])Cc1ccccc1
  [O-]/C(=C\c1ccccc1)CO   Ea = 47 ± 2 kJ/mol; energy change -89 ± 2 kJ/mol
  [CH2-]OC(=O)Cc1ccccc1   Ea = 164 ± 2 kJ/mol; energy change +112 ± 2 kJ/mol
  [O-]/C(=C/O)Cc1ccccc1   Ea = 195 ± 2 kJ/mol; energy change +15 ± 2 kJ/mol
  O=[C-]COCc1ccccc1   Ea = 281 ± 2 kJ/mol; energy change +177 ± 2 kJ/mol
  O=C1COC1.[c-]1ccccc1   Ea = 312 ± 2 kJ/mol; energy change +276 ± 2 kJ/mol

Reactions of C/C=N\C(=O)C(C)Br
  C=C/N=C(\O)C(C)Br   Ea = 144 ± 2 kJ/mol; energy change +36 ± 2 kJ/mol
  Br.C=CC(=O)/N=C\C   Ea = 235 ± 2 kJ/mol; energy change +90 ± 2 kJ/mol
  C=CBr.CCN=C=O   Ea = 238 ± 2 kJ/mol; energy change +73 ± 2 kJ/mol
  CC(Br)C1=NCCO1   Ea = 307 ± 9 kJ/mol; energy change +1 ± 2 kJ/mol

Reactions of C[C@@H]1O[C@@](C)(C#CO)C[SiH2]1
  CC(=O)[SiH2]CC(C)=C=CO   Ea = 176 ± 3 kJ/mol; energy change -42 ± 3 kJ/mol
  CC(=C=C=O)C[SiH2]C(C)O   Ea = 185 ± 3 kJ/mol; energy change -45 ± 3 kJ/mol
  C=C[SiH2]CC(C)(O)C#CO   Ea = 284 ± 3 kJ/mol; energy change +30 ± 3 kJ/mol

Reactions of CC(=O)C([O-])c1ccc(C#N)cc1
  CC(=O)C(O)c1[c-]cc(C#N)cc1   Ea = 71 ± 4 kJ/mol; energy change +62 ± 4 kJ/mol
  C=C([O-])C(O)c1ccc(C#N)cc1   Ea = 79 ± 4 kJ/mol; energy change -19 ± 4 kJ/mol
  C/C([O-])=C(\O)c1ccc(C#N)cc1   Ea = 160 ± 4 kJ/mol; energy change -42 ± 4 kJ/mol
  CC(=O)C=C=C/C=C(C#N)\C=C/[O-]   Ea = 434 ± 4 kJ/mol; energy change +135 ± 4 kJ/mol

Reactions of C#C/C(N=N)=C(\CN)ON
  C=C=C=C(CN)ON.N#N   Ea = 65 ± 3 kJ/mol; energy change -181 ± 3 kJ/mol

Reactions of CNN(COCl)C1CP1C
  CNN(C=O)C1CP1C.Cl   Ea = 225 ± 9 kJ/mol; energy change -197 ± 3 kJ/mol
  C=PCCN(COCl)NC   Ea = 249 ± 3 kJ/mol; energy change +32 ± 3 kJ/mol
  C=C(PC)N(COCl)NC   Ea = 264 ± 9 kJ/mol; energy change +6 ± 3 kJ/mol
  C[NH2+]N(COCl)[C-]1CP1C   Ea = 301 ± 3 kJ/mol; energy change +269 ± 3 kJ/mol

Reactions of NNC(=C=C=O)C1CC1
  N/N=C(/C=C=O)C1CC1   Ea = 153 ± 3 kJ/mol; energy change -46 ± 3 kJ/mol
  C=C/C=C(\C=C=O)NN   Ea = 243 ± 9 kJ/mol; energy change -47 ± 3 kJ/mol
  N=N.O=CC#CC1CC1   Ea = 250 ± 3 kJ/mol; energy change +149 ± 3 kJ/mol
  C1=CC1.NNC#CC=O   Ea = 390 ± 3 kJ/mol; energy change +304 ± 3 kJ/mol

Reactions of C[C@@]1(CP)CNC[C@@]1(C)Cl
  C=C1CNCC1(C)CP.Cl   Ea = 224 ± 3 kJ/mol; energy change +83 ± 3 kJ/mol
  C[C@@]12CNC[C@@]1(C)PC2.Cl   Ea = 324 ± 3 kJ/mol; energy change +146 ± 3 kJ/mol
  CC1=CNCC1(C)Cl.CP   Ea = 352 ± 3 kJ/mol; energy change +57 ± 3 kJ/mol
  C=NC[C@@](C)(CP)[C@H](C)Cl   Ea = 453 ± 3 kJ/mol; energy change +50 ± 3 kJ/mol
  C=NC[C@@](C)(Cl)[C@H](C)CP   Ea = 459 ± 3 kJ/mol; energy change +51 ± 3 kJ/mol

Reactions of C=N[C@@H](N)C1=C[C@@H](O)ON1
  C=NC(N)C(/C=C\O)=[NH+]/[O-]   Ea = 133 ± 3 kJ/mol; energy change -9 ± 3 kJ/mol
  C=N[C@@H](N)C(=N)[C@@H]1O[C@@H]1O   Ea = 181 ± 9 kJ/mol; energy change -75 ± 3 kJ/mol
  C=NC(N)C(=N)CC(=O)O   Ea = 189 ± 9 kJ/mol; energy change -238 ± 3 kJ/mol
  C=NC(N)c1ccon1.O   Ea = 219 ± 3 kJ/mol; energy change -48 ± 3 kJ/mol
  C=N[C@@H](N)C1=C[C@@H](O)[OH+][N-]1   Ea = 237 ± 3 kJ/mol; energy change +167 ± 3 kJ/mol